Computed activation energies (gas phase, no zero-point energy; relative to separate molecules; closed-shell steps only; from a machine-learned potential)

COOS[CH2:1][C:2](N)(OC)[F:3]>>COOS/[CH:1]=[C:2](\N)OC.[FH:3]
broken C1–H4, C2–F3; formed F3–H4
barrier 33 ± 1 kcal/mol

COOSC[C:1](OC)([NH2:2])[F:3]>>COOSC[C:1](OC)=[NH:2].[FH:3]
broken C1–F3, N2–H4; formed F3–H4
barrier 35 ± 1 kcal/mol

COOSC[C:1](F)([NH2:2])[O:3]C>>COOSC[C:1](F)=[NH:2].C[OH:3]
broken C1–O3, N2–H4; formed O3–H4
barrier 60 ± 1 kcal/mol

* * *

C[CH2:1]/N=N\[CH:2](O[SiH3])[F:3]>>C/[CH:1]=N/N=[CH:2]/O[SiH3].[FH:3]
broken C1–H4, C2–F3; formed F3–H4
barrier 52 ± 1 kcal/mol

C[CH2:1]/N=N\[CH:2](F)[O:3][SiH3]>>C/[CH:1]=N/N=[CH:2]/F.[SiH3][OH:3]
broken C1–H4, C2–O3; formed O3–H4
barrier 61 ± 1 kcal/mol

C[CH2:1]/N=N\[CH:2](F)[O:3][SiH3]>>C/[CH:1]=N/N=[CH:2]\F.[SiH3][OH:3]
broken C1–H4, C2–O3; formed O3–H4
barrier 61 ± 1 kcal/mol

F[CH:3](/N=N\[CH2:2][CH3:1])O[SiH3]>>F/[C:3](=N\N=[CH2:2])O[SiH3].[CH4:1]
broken C1–C2, C3–H4; formed C1–H4
barrier 79 ± 1 kcal/mol

* * *

C1C[C:4](=[CH2:3])[SiH2]1.OO[C:1]12C=[C:2]1C2>>OO[C:1]1=C[C@:2]2(C1)[CH2:3][C@:4]21CC[SiH2]1
broken C1–C2; formed C2–C3, C2–C4
barrier 4 ± 1 kcal/mol

C1C[C:4](=[CH2:3])[SiH2]1.OOC12C(=[CH:1]1)[CH2:2]2>>OO[C@]12C(=[CH:2]1)[C@@H:1]2[CH2:3][C@H:4]1CC[SiH2]1
broken C2–H5; formed C1–C3, H5–C4
barrier 20 ± 1 kcal/mol

* * *

C1OC12C(=[CH2:1])[NH:2]2.O[C:3]1=[N:4][C@@H]2C[C@@H]21>>O[C@@:3]1([CH2:1]C2=[N:2][C@@]23CO3)[C@H]2C[C@H]2[NH:4]1
broken N2–H5; formed C1–C3, H5–N4
barrier 18 ± 1 kcal/mol

* * *

CC[O:1][CH:2](C)[PH2:3]>>CC[OH:1].C[CH:2]=[PH:3]
broken O1–C2, P3–H4; formed O1–H4
barrier 49 ± 1 kcal/mol

CC[O:1][CH:2](P)[CH3:3]>>CC[OH:1].P[CH:2]=[CH2:3]
broken O1–C2, C3–H4; formed O1–H4
barrier 69 ± 1 kcal/mol

* * *

CC[C@@H](C)[C@:1](C)([OH:2])[SH:3]>>CCC(C)[C:1](C)=[S:3].[OH2:2]
broken C1–O2, S3–H4; formed O2–H4
barrier 42 ± 1 kcal/mol

CC[C@@H](C)[C@:1](C)([OH:2])[SH:3]>>CCC(C)[C:1](C)=[O:2].[SH2:3]
broken C1–S3, O2–H4; formed S3–H4
barrier 45 ± 1 kcal/mol

CC[C@H](C)[C@:1](O)([CH3:2])[SH:3]>>CCC(C)[C:1](O)=[CH2:2].[SH2:3]
broken C1–S3, C2–H4; formed S3–H4
barrier 54 ± 1 kcal/mol

CC[C@H:1](C)[C@@:2](C)(O)[SH:3]>>CC[CH2:1]C.C[C:2](O)=[S:3]
broken C1–C2, S3–H4; formed C1–H4
barrier 71 ± 1 kcal/mol

CC[C@H:1](C)[C@:2](C)(S)[OH:3]>>CC/[C:1](C)=[C:2](/C)S.[OH2:3]
broken C1–H4, C2–O3; formed O3–H4
barrier 72 ± 1 kcal/mol

CC[C@H](C)[C@:1](O)([CH3:2])[SH:3]>>CC[C@H](C)[C@@H:1](O)[CH2:2][SH:3]
broken C1–S3, C2–H4; formed C1–H4, C2–S3
barrier 84 ± 1 kcal/mol

* * *

C[C:2](C)=CN=[S:3].C[C@]1([OH:1])O[C@@H]1F>>C[C@]1([O:1][S:3]/N=C/[CH:2](C)C)O[C@@H]1F
broken O1–H4; formed O1–S3, H4–C2
barrier 47 ± 2 kcal/mol

CC(C)=CN=[S:2].C[C@]1(O)O[C@@H:1]1F>>CC(C)=C/N=[SH:2]\[C:1]1(F)OC1(C)O
broken C1–H3; formed C1–S2, H3–S2
barrier 48 ± 2 kcal/mol

* * *

CCC(C)(C)/C([SH:1])=[N:2]\C>>CCC(C)(C)C(=[S:1])[NH:2]C
broken S1–H3; formed N2–H3
barrier 26 ± 1 kcal/mol

CC[C:1](C)(C)/[C:2](=N\C)[SH:3]>>CC[C:1](C)(C)[S:3]/[CH:2]=N/C
broken C1–C2, S3–H4; formed C1–S3, C2–H4
barrier 93 ± 1 kcal/mol

* * *

C[SiH2]/C(=C/[CH2:2][F:3])[CH3:1]>>C[SiH2]C(C=[CH2:2])=[CH2:1].[FH:3]
broken C1–H4, C2–F3; formed F3–H4
barrier 61 ± 1 kcal/mol

C[SiH2]/[C:1](C)=C/[CH2:2][F:3]>>C[SiH2][C:1](C)(C=[CH2:2])[F:3]
broken C2–F3; formed C1–F3
barrier 62 ± 1 kcal/mol

C[SiH2]/C(C)=[CH:1]/[CH2:2][F:3]>>C[SiH2]C(C)=[C:1]=[CH2:2].[FH:3]
broken C1–H4, C2–F3; formed F3–H4
barrier 74 ± 1 kcal/mol

C[SiH2:1]/[C:2](C)=[CH:3]/CF>>C[SiH2:1]/[C:3](CF)=[CH:2]/C
broken Si1–C2, C3–H4; formed Si1–C3, C2–H4
barrier 74 ± 1 kcal/mol

C/[C:2]([SiH2][CH3:1])=[CH:3]\CF>>C[C:2]1([CH2:3]CF)[SiH2][CH2:1]1
broken C1–H4; formed C1–C2, C3–H4
barrier 80 ± 2 kcal/mol

C/C(=C\[CH2:2][F:3])[SiH2:1]C>>C/C(C=[CH2:2])=[SiH:1]/C.[FH:3]
broken Si1–H4, C2–F3; formed F3–H4
barrier 81 ± 1 kcal/mol

* * *

NC/[CH:1]=[C:2](/[SiH3])OC[SiH2][NH2:3]>>NC[CH2:1][C:2]1([SiH3])OC[SiH2][NH:3]1
broken N3–H4; formed C1–H4, C2–N3
barrier 57 ± 1 kcal/mol

N[SiH2][CH2:3][O:2]/C([SiH3])=C\[CH2:1]N>>N/[CH:1]=C/C([SiH3])=[O:2].N[SiH2][CH3:3]
broken C1–H4, O2–C3; formed C3–H4
barrier 58 ± 1 kcal/mol

NC/[CH:1]=[C:2](/[SiH3])OC[SiH2][NH2:3]>>NC[C@H:1]1[C@@H:2]([SiH3])OC[SiH2][NH:3]1
broken N3–H4; formed C1–N3, C2–H4
barrier 63 ± 1 kcal/mol

NC/C=C(/[SiH3])[O:1][CH2:2][SiH2:3]N>>NC/C=C(/[SiH3])[OH:1].N[SiH:3]=[CH2:2]
broken O1–C2, Si3–H4; formed O1–H4
barrier 73 ± 1 kcal/mol

N[SiH2]CO/[C:3]([SiH3])=[CH:2]\C[NH2:1]>>N[SiH2]CO[C@H:3]([SiH3])[C@@H:2]1C[NH:1]1
broken N1–H4; formed N1–C2, C3–H4
barrier 78 ± 1 kcal/mol

* * *

NC(F)[C:2]#[C:1]N.N[C@@H]1N[C@H]1C[OH:3]>>N[C@@H](F)/[CH:2]=[C:1](\N)[O:3]C[C@@H]1N[C@H]1N
broken O3–H4; formed C1–O3, C2–H4
barrier 50 ± 1 kcal/mol

* * *

C[C@@H]1C=C[O:1][C@:2]1(F)[NH2:3]>>CC(/C=C\[OH:1])[C:2](F)=[NH:3]
broken O1–C2, N3–H4; formed O1–H4
barrier 43 ± 1 kcal/mol

C[C@@H]1[CH:1]=C[O:2][C@:3]1(F)[NH2:4]>>CC([CH2:1]C=[O:2])[C:3](F)=[NH:4]
broken O2–C3, N4–H5; formed C1–H5
barrier 44 ± 1 kcal/mol

C[C@@H:1]1C=CO[C@:2]1(F)[NH2:3]>>C[CH2:1]/C=C\O[C:2](F)=[NH:3]
broken C1–C2, N3–H4; formed C1–H4
barrier 101 ± 1 kcal/mol